Computed reactions and their energies (gas phase, no zero-point energy; products apart; ±0.6 kcal/mol)

# O[C@@H]1OC[C@@H](C=S)S[C@@H]1S
* OC1OCC(C=S)[SH+]C1[S-], ΔE = +38.7 kcal/mol  ([1,3] hydrogen shift)
* O=C[C@@H](S)S[C@H](C=S)CO, ΔE = +10.9 kcal/mol

---

# CCC#CN(C)C(N)O
* CCC=C=NC.NC=O, ΔE = -11.5 kcal/mol
* CCC=C=NC.N=CO, ΔE = -0.7 kcal/mol
* CCC#CNC.NC=O, ΔE = +1.6 kcal/mol
* CCC#CN(C)C=O.N, ΔE = -2.8 kcal/mol  (loss of ammonia)
* CCC#CN(C)C=N.O, ΔE = +6.5 kcal/mol  (loss of water)